Calculated start, saddle point and product (electronic energies, gas phase; machine-learned potential, ±3 kJ/mol)

CC1=CCN[SiH]1C(S)S → CC1=CCN[Si@@H]1[C@@H]([S-])[SH2+] ([1,3] hydrogen shift)

Reactant (Å):
C 0.890 -0.255 2.287
C -0.111 0.045 1.212
C -1.440 -0.057 1.377
C -2.345 0.275 0.227
N -1.494 0.668 -0.886
Si 0.171 0.597 -0.535
C 1.167 -0.642 -1.560
S 0.937 -0.319 -3.323
S 2.889 -0.571 -0.989
H 0.397 -0.560 3.210
H 1.507 0.617 2.498
H 1.569 -1.048 1.977
H -1.892 -0.369 2.314
H -3.030 1.080 0.515
H -2.962 -0.595 -0.021
H -1.949 0.927 -1.741
H 0.917 1.864 -0.728
H 0.837 -1.654 -1.320
H 1.861 -1.175 -3.780
H 3.070 0.732 -1.244

Transition state (Å), 186 kJ/mol above it:
C 0.802 -0.140 2.347
C -0.177 0.080 1.232
C -1.509 0.016 1.381
C -2.377 0.266 0.180
N -1.493 0.562 -0.933
Si 0.156 0.471 -0.556
C 1.081 -0.809 -1.591
S 0.760 -0.348 -3.304
S 2.897 -0.641 -1.462
H 0.295 -0.366 3.286
H 1.424 0.742 2.501
H 1.477 -0.968 2.122
H -1.989 -0.202 2.331
H -3.061 1.096 0.387
H -2.997 -0.616 -0.018
H -1.886 0.597 -1.856
H 1.001 1.674 -0.776
H 0.893 -1.856 -1.346
H 2.803 -0.702 -2.888
H 2.892 0.703 -1.546

Product (Å), at 177 kJ/mol:
C 0.850 -0.181 2.287
C -0.171 0.054 1.215
C -1.497 -0.009 1.413
C -2.406 0.267 0.249
N -1.562 0.578 -0.891
Si 0.100 0.495 -0.574
C 0.998 -0.736 -1.693
S 0.637 -0.164 -3.313
S 2.855 -0.555 -1.380
H 0.384 -0.409 3.245
H 1.486 0.696 2.420
H 1.509 -1.013 2.029
H -1.941 -0.240 2.376
H -3.074 1.100 0.496
H -3.040 -0.605 0.059
H -1.981 0.617 -1.801
H 0.943 1.705 -0.758
H 0.849 -1.800 -1.486
H 3.201 -0.971 -2.620
H 2.848 0.731 -1.785

Bond lengths, start to saddle to product (Å; atoms in order): S8–H19 1.34, 2.11, 2.78; S9–H19 3.04, 1.43, 1.35